Loss of ketene, calculated (gas phase, electronic energies; closed-shell steps only; machine-learned potential, ±0.6 kcal/mol)

barrier in kcal/mol
C=CC(N)(CC=O)OC>>C/C=C(/N)OC.C=C=O  71.1
CC(=O)NC/C(=N/O)C(F)F>>C=C=O.NC/C(=N/O)C(F)F  76.3
C#COC1C/C1=N\C>>C=C=O.CN=C1C=C1  35.1
CC(=O)n1c(F)coc1=N>>C=C=O.N=C1N=C(F)CO1  61.2
CC(=O)C/C(C)=N/O>>C=C(C)NO.C=C=O  59.7
C=C(N)C(=C)OC(C)=O>>C=C(N)C(=C)O.C=C=O  71.6
CC(=O)O/C(CS)=N/O>>C=C=O.O/N=C(/O)CS  59.2
CC(=O)O/C(CCN)=N/O>>C=C=O.NCCC(=O)NO  45.7
CC(=O)OC(CC(C)C)N=O>>C=C=O.CC(C)CC(O)N=O  79.3
C=C/N=C\CC(=C)O>>C=C=O.C=CNC=C  46.4
CC(=O)O/C(C)=N/O>>C=C=O.CC(=O)NO  45.4
CC(=O)CC/C(CCO)=N/O>>C=C=O.CC/C(CCO)=N/O  91.7